Calculated barriers (gas phase, electronic energies; closed-shell steps only; ±0.02 eV)

C=CCCCNN

| product | barrier (eV) |
|---|---|
| C1CCNNCC1 | 2.69 |
| C=CCC=C.NN | 3.16 |
| C=CCCC=N.N | 3.26 |
| C#C.CCCNN | 5.00 |